Calculated barriers (gas phase, no zero-point energy; closed-shell steps only; from a machine-learned potential, ±3 kJ/mol)

C[C@H]1OC[C@@H](Br)[C@@H](C)[C@]1(C)S

| product | barrier (kJ/mol) |
|---|---|
| CC1=C(C)[C@H](C)[C@H](Br)CO1.S | 275 |
| C=C[C@@](C)(S)[C@H](C)[C@H](Br)CO | 305 |
| CC[C@H](Br)CO[C@H](C)C(C)=S | 322 |
| C=COC[C@@H](Br)[C@@H](C)[C@H](C)S | 451 |
| CCOC[C@@H](Br)[C@@H](C)C(C)=S | 453 |